Lowest calculated barriers found (gas phase, electronic energies; products apart; ±0.7 kcal/mol)

Start: CC(F)(/C=C(\F)CN)OC=O
* C/C(F)=C\C(F)(CN)OC=O, Ea = 35.0 kcal/mol, ΔE = -1.1 kcal/mol  ([3,3] sigmatropic shift)
* C=C(F)/C=C(\F)CN.O=CO, Ea = 47.2 kcal/mol, ΔE = 16.9 kcal/mol  (loss of formic acid)
* CC(=O)/C=C(\F)CN.O=CF, Ea = 47.9 kcal/mol, ΔE = 8.1 kcal/mol
* C/C(F)=C\C(F)CN.O=C=O, Ea = 50.6 kcal/mol, ΔE = -17.6 kcal/mol  (loss of carbon dioxide)
* C/C(F)=C/C(F)CN.O=C=O, Ea = 51.2 kcal/mol, ΔE = -16.5 kcal/mol  (loss of carbon dioxide)
* CC(O)(F)/C=C(\F)CN.[C-]#[O+], Ea = 63.7 kcal/mol, ΔE = 4.5 kcal/mol  (loss of carbon monoxide)
* C[C@]1(F)O[C@@H]2O[C@@](F)(CN)[C@@H]21, Ea = 66.2 kcal/mol, ΔE = 16.1 kcal/mol
* C=N.CC(F)(/C=C\F)OC=O, Ea = 92.3 kcal/mol, ΔE = 27.1 kcal/mol


Start: C[C@]1(OF)S[C@@H](Br)OC1=O
* C[C@]1(F)OS[C@@H](Br)OC1=O, Ea = 25.0 kcal/mol, ΔE = -60.9 kcal/mol
* C[C@@]1(F)OC(=O)O[C@H](Br)S1, Ea = 36.6 kcal/mol, ΔE = -77.3 kcal/mol
* CC(=O)SC(Br)OC(=O)F, Ea = 36.9 kcal/mol, ΔE = -85.0 kcal/mol


Start: N=C1CC(F)C=CO1
* F.N=c1cccco1, Ea = 51.8 kcal/mol, ΔE = 3.3 kcal/mol  (loss of hydrogen fluoride)
* N=C1CC=CC(F)O1, Ea = 59.0 kcal/mol, ΔE = -2.1 kcal/mol  ([1,3] shift of a group)
* N=C=CC(F)/C=C\O, Ea = 67.3 kcal/mol, ΔE = 27.5 kcal/mol
* C=C=N.O=C/C=C\F, Ea = 67.8 kcal/mol, ΔE = 45.5 kcal/mol  (retro-[4+2] cycloaddition)
* N=C=CC(F)CC=O, Ea = 74.6 kcal/mol, ΔE = 21.6 kcal/mol
* N#CCC(F)CC=O, Ea = 74.8 kcal/mol, ΔE = -5.5 kcal/mol
* N=CC/C(F)=C\C=O, Ea = 80.3 kcal/mol, ΔE = 13.3 kcal/mol
* F.N=C1CC=C=CO1, Ea = 83.5 kcal/mol, ΔE = 56.2 kcal/mol  (loss of hydrogen fluoride)